Computed reactions and their energies (electronic energies, gas phase; relative to separate molecules; products apart, ions in contact; ±0.8 kcal/mol)

CC(N=O)[CH:2]=[NH:3].C[C@@]1([PH2:1])C[C@H]1F>>C[C@@H](N=O)[C@H:2]([PH:1][C@]1(C)C[C@H]1F)[NH2:3]
broken P1–H4; formed P1–C2, H4–N3
energy change -21 kcal/mol

C=C(C)/N=[C:1](/[NH2:2])[Br:3]>>C=C(C)N=[C:1]=[NH:2].[BrH:3]
broken C1–Br3, N2–H4; formed Br3–H4
energy change 19 kcal/mol

CCC(=[NH:1])[CH2:2]S.O=C1N[C:4](=[CH2:3])S1>>CC/C([NH:1][C:4]1([CH3:3])NC(=O)S1)=[CH:2]/S
broken C2–H5; formed N1–C4, H5–C3
energy change -20 kcal/mol

C=C1N[C:2](=O)[S:3]1.CCC(=N)C[SH:1]>>C=C(N[CH:2]=O)[S:3][S:1]CC(=N)CC
broken S1–H4, C2–S3; formed S1–S3, H4–C2
energy change -17 kcal/mol

C1CO[C:4](=[O:3])O1.PC[CH:2]1CC1=[CH2:1]>>PC[C:2]1=C([CH2:1][C:4]2([OH:3])OCCO2)C1
broken C2–H5; formed C1–C4, H5–O3
energy change 10 kcal/mol

C=C1CC1C[PH2:1].O=[C:2]1OCC[O:3]1>>C=C1CC1C[PH:1][O:3]CCO[CH:2]=O
broken P1–H4, C2–O3; formed P1–O3, H4–C2
energy change -8 kcal/mol

C=C(N)/C=C\[SH:2].CC1=C(F)C(=[NH:1])N=N1>>C=C(N)/C=C\[S-:2].CC1=C(F)C(=[NH2+:1])N=N1
broken S2–H3; formed N1–H3
energy change -5 kcal/mol

O=[C:1]1[O:2][C@@H:3]2[C@H](OO)[C@H:4]12>>O=[C:1]=[CH:4]C(OO)[CH:3]=[O:2]
broken C1–O2, C3–C4
energy change -12 kcal/mol

O=C1O[C@@H]2[C@H:1]([O:2][OH:3])[C@H:4]12>>O=C1O[C@H]([CH:1]=[O:2])[C@@H:4]1[OH:3]
broken C1–C4, O2–O3; formed O3–C4
energy change -80 kcal/mol

O=[C:1]1[O:2][C@@H:3]2[C@H](OO)[C@H:4]12>>O=[C:1]=[O:2].OOC1[CH:3]=[CH:4]1
broken C1–C4, O2–C3
energy change -2 kcal/mol